Computed reactions and barriers (gas phase, no zero-point energy; reactants and products apart; closed-shell steps only)

NN/[CH:4]=C/[CH2:3][O:2][CH3:1] → NN[CH2:4]C=[CH2:3].[CH2:1]=[O:2] (loss of formaldehyde): broken C1–H5, O2–C3; formed C4–H5; barrier 213 ± 2 kJ/mol, ΔE = +63 ± 2 kJ/mol

COC/[CH:1]=C/[NH:2]N → COC[CH2:1]/C=[N:2]/N ([1,3] hydrogen shift): broken N2–H3; formed C1–H3; barrier 258 ± 2 kJ/mol, ΔE = -35 ± 2 kJ/mol

---

CCC(C(C=O)=[CH2:1])=[C:2]=O → CCC1=C(C=O)[CH2:1][C:2]1=O (ring closure (ring of 4)): formed C1–C2; barrier 144 ± 2 kJ/mol, ΔE = +17 ± 2 kJ/mol

CCC(C(=[CH2:1])[CH:2]=[O:3])=[C:4]=O → CCC1=C2[CH2:1][CH:2]2[O:3][C:4]1=O (rearrangement): formed C1–C2, O3–C4; barrier 152 ± 2 kJ/mol, ΔE = +124 ± 2 kJ/mol

C=C(C(=[C:3]=O)[CH2:4]C)[CH:1]=[O:2] → C=C1/C(=[CH:4]\C)[C:3](=O)[O:2][CH2:1]1 (rearrangement): broken C4–H5; formed C1–H5, O2–C3; barrier 317 ± 2 kJ/mol, ΔE = -71 ± 2 kJ/mol

C=C(C=O)[C:1](=C=[O:2])[CH2:3][CH3:4] → C=C(C=O)[C:1]#C[OH:2].[CH2:3]=[CH2:4] (loss of ethylene): broken C1–C3, C4–H5; formed O2–H5; barrier 328 ± 2 kJ/mol, ΔE = +256 ± 2 kJ/mol

---

Cc1n[cH:1][nH:2]c1C → CC1=N[CH2:1][N:2]=C1C ([1,5] hydrogen shift): broken N2–H3; formed C1–H3; barrier 207 ± 2 kJ/mol, ΔE = +46 ± 2 kJ/mol

Cc1nc[nH:1][c:2]1C → CC1=NC=[N:1][CH:2]1C ([1,5] hydrogen shift): broken N1–H3; formed C2–H3; barrier 212 ± 2 kJ/mol, ΔE = +60 ± 2 kJ/mol

Cc1nc[nH:1][c:2]1[CH3:3] → CC(/N=C\[NH2:1])=[C:2]=[CH2:3] (rearrangement): broken N1–C2, C3–H4; formed N1–H4; barrier 419 ± 2 kJ/mol, ΔE = +200 ± 2 kJ/mol

---

CCC(O)(C(C)C)[CH2:1][O:2][CH2:3]O → CCC(O)(C(C)C)[CH:1]=[O:2].O[CH3:3] (loss of methanol): broken C1–H4, O2–C3; formed C3–H4; barrier 320 ± 2 kJ/mol, ΔE = +42 ± 2 kJ/mol

CC[C:1](COCO)([OH:2])[CH:3](C)C → CC[C:1](COCO)=[O:2].C[CH2:3]C (fragmentation): broken C1–C3, O2–H4; formed C3–H4; barrier 366 ± 2 kJ/mol, ΔE = +48 ± 2 kJ/mol

---

O=C=NC1=N[C:1](=O)[CH2:2]1 → O=C=NC(N=[C:1]=O)=[CH2:2] (ring opening): broken C1–C2; barrier 109 ± 2 kJ/mol, ΔE = -51 ± 2 kJ/mol

O=C=N[C:1]1=[N:2][C:3](=O)[CH2:4]1 → O=C=N[C:1]#[N:2].O=[C:3]=[CH2:4] (retro-[2+2] cycloaddition): broken C1–C4, N2–C3; barrier 228 ± 2 kJ/mol, ΔE = +85 ± 2 kJ/mol

O=C1N=[C:2](N=[C:1]=O)[CH2:3]1 → O=C1N=[C:2]=N[C:1](=O)[CH2:3]1 ([1,3] shift of a group): broken C2–C3; formed C1–C3; barrier 264 ± 2 kJ/mol, ΔE = +75 ± 2 kJ/mol

O=C1[N:2]=C(N=[C:1]=O)[CH2:3]1 → O=C1[N:2]2/C(=N/[CH:1]=O)[CH:3]12 (rearrangement): broken C3–H4; formed C1–H4, N2–C3; barrier 331 ± 2 kJ/mol, ΔE = +225 ± 2 kJ/mol

---

CC1=C(C)C1[OH:3].C[C:2](SNS)=[CH2:1] → CC1=C(C)C1[O:3][CH2:1][CH:2](C)SNS (addition): broken O3–H4; formed C1–O3, C2–H4; barrier 222 ± 4 kJ/mol, ΔE = -52 ± 4 kJ/mol

---

Clc1ccc(/[CH:1]=C/[CH2:2][O:3]C=[CH2:4])cc1 → Clc1ccc([CH:1](C=[CH2:2])[CH2:4]C=[O:3])cc1 ([3,3] sigmatropic shift): broken C2–O3; formed C1–C4; barrier 153 ± 4 kJ/mol, ΔE = -55 ± 4 kJ/mol

---

C[C@H]([C@@H]1CC(=[O:2])C1=[C:3]=O)[SiH3:1] → C[C@@H]1[C@@H]2CC(=C2[CH:3]=O)[O:2][SiH2:1]1 (rearrangement): broken Si1–H4; formed Si1–O2, C3–H4; barrier 244 ± 3 kJ/mol, ΔE = +39 ± 3 kJ/mol

C[C@H]([C@@H]1CC(=[O:2])C1=[C:3]=O)[SiH3:1] → C[C@@H]1[C@@H]2CC([OH:2])=C2[C:3](=O)[SiH2:1]1 (rearrangement): broken Si1–H4; formed Si1–C3, O2–H4; barrier 282 ± 3 kJ/mol, ΔE = +9 ± 3 kJ/mol

C[C@@H]([SiH3])[C@@H:1]1CC(=O)C1=[C:2]=O → CC([SiH3])[C:1]1=C([CH:2]=O)C(=O)C1 ([1,3] hydrogen shift): broken C1–H3; formed C2–H3; barrier 339 ± 3 kJ/mol, ΔE = +15 ± 3 kJ/mol